Calculated barriers for different R in [R]CC(=O)OC(=O)CCO (gas phase, no zero-point energy; products apart; lowest routes found; machine-learned potential, ±0.5 kcal/mol)

R = methylsulfonyl: CS(=O)(=O)CC(=O)OC(=O)CCO → CS(=O)(=O)CC(=O)O.O=C=CCO

R,barrier relative to R = H / kcal/mol,reaction energy / kcal/mol
H,0,27
methoxycarbonyl,1,26
acetamido,3,27
formyl,4,27
methylsulfonyl,6,28
(R = H: 40 kcal/mol)